[1,3] shift of a group: 10 computed examples (gas phase, electronic energies; closed-shell steps only; machine-learned potential)

(barrier, reaction energy; kcal/mol)
O=C(/C=C/C(O)Oc1ccccc1)C1CC1 → O=C(/C=C/[C@@H](O)[C@@H]1C=CC=CC1=O)C1CC1: 60.5 ± 2.1, +12.4 ± 0.6
C[C@@H]1N=CN(CN)[C@H](N)S1 → C[C@@H]1N=C[N-][C@H]([NH2+]CN)S1: 60.7 ± 0.8, +32.4 ± 0.7
CC[C@@]1(N)NC=C[C@@]1(C)Cl → CC[C@@]1(N)[C@H](C=N)[C@@]1(C)Cl: 54.6 ± 0.7, +20.0 ± 0.7
O=C(Br)/C=C/CO → O=C=CC(Br)CO: 37.1 ± 0.5, +8.3 ± 0.5
NC(O)/C=C/C(=O)Cl → N[C@@H](O)[C@H](Cl)C=C=O: 45.4 ± 0.6, +9.2 ± 0.6
CC(Br)(C#CCO)CO → C=C=C(O)C(C)(Br)CO: 70.8 ± 0.6, -2.4 ± 0.6
O=C(/C=C/C(O)Br)C(F)(F)F → O=C(C(Br)/C=C/O)C(F)(F)F: 37.9 ± 2.1, +3.4 ± 0.8
CC1=COC(C)S1 → CC(=S)[C@@H]1O[C@H]1C: 65.6 ± 0.5, +17.9 ± 0.5
CP(C)C(O)/C=C/C(=O)Br → CP(C)[C@@H](O)[C@H](Br)C=C=O: 35.8 ± 0.7, +10.3 ± 0.7
C[C@@H]1N[C@@H]1C=S → CC1NC=CS1: 26.5 ± 0.4, -22.4 ± 0.5